Loss of methane, calculated barrier and reaction energy (gas phase, electronic energies; products apart; closed-shell steps only; machine-learned potential, ±0.5 kcal/mol)

(barrier, reaction energy; kcal/mol)
C/C=C1/[C@H](C)CN[Si@@H]1C | C.C/C=C1\[SiH]=NCC1C | 89.6 | 54.7
CCOC(C)C(C)=C(C)C | C.C=C(C)/C(C)=C\OCC | 82.6 | 17.7
CC(C)C(C)(O)C(C)C | C.CC(C)C(=O)C(C)C | 98.5 | 4.5
CC(=O)N/C=C(\F)C(C)Cl | C.CC(Cl)/C(F)=C/N=C=O | 88.2 | 19.7